Lowest calculated barriers found (gas phase, no zero-point energy; reactants and products apart; closed-shell steps only; machine-learned potential)

C/C(F)=C(\O)P.N=C1C=C1Cl

| product | barrier (kcal/mol) | reaction energy (kcal/mol) | kind |
|---|---|---|---|
| C[C@@](F)(C(=O)P)[C@@H]1C(=N)[C@H]1Cl | 17.5 ± 0.8 | -47.3 ± 0.8 | addition |
| C[C@@](F)(C(=O)P)[C@]1(Cl)CC1=N | 20.3 ± 0.8 | -47.3 ± 0.8 | addition |

C/C(O)=C/c1ccc(C(F)(F)F)cc1

| product | barrier (kcal/mol) | reaction energy (kcal/mol) | kind |
|---|---|---|---|
| CC(=O)/C=C1/C=CC(C(F)(F)F)=CC1 | 36.5 ± 1.0 | +18.6 ± 1.0 | [1,5] hydrogen shift |
| C.O=C=Cc1ccc(C(F)(F)F)cc1 | 89.4 ± 1.0 | +16.7 ± 1.0 | loss of methane |

CC(C)OC(C)CN(O)C#N

| product | barrier (kcal/mol) | reaction energy (kcal/mol) | kind |
|---|---|---|---|
| C=C(C)OC(C)C.N=C=NO | 61.9 ± 0.8 | +28.5 ± 0.8 |  |
| CC(C)OC(C)CN=O.[C-]#[NH+] | 77.3 ± 0.8 | +38.9 ± 0.8 |  |
| CC(C)OC(C)N(C#N)CO | 79.8 ± 2.2 | -37.6 ± 0.8 |  |
| CC1CN(O)[C]NC(C)(C)O1 | 79.8 ± 0.8 | +14.3 ± 0.8 |  |

O=C(O)CC/C(O)=C/S

| product | barrier (kcal/mol) | reaction energy (kcal/mol) | kind |
|---|---|---|---|
| O=C1CCC(O)(O)C1S | 40.1 ± 0.6 | +1.1 ± 0.6 |  |
| OC1(O)CC/C(=C/S)O1 | 46.6 ± 0.6 | +10.4 ± 0.6 |  |
| O.O=C1CC/C(=C/S)O1 | 50.3 ± 0.6 | +12.0 ± 0.6 | loss of water |
| O=C1CCC(O)(CS)O1 | 53.5 ± 0.6 | -10.3 ± 0.6 |  |
| C=C(O)OC(S)C(=C)O | 66.4 ± 0.6 | +42.8 ± 0.6 | [3,3] sigmatropic shift |
| OC1=CCC(O)(O)C1S | 66.6 ± 0.6 | +11.8 ± 0.6 |  |
| CC/C(O)=C/S.O=C=O | 76.9 ± 0.6 | -4.8 ± 0.6 | loss of carbon dioxide |
| O.O=C(O)CC=C=CS | 90.0 ± 0.6 | +35.2 ± 0.6 | loss of water |
| O=C1CC[C@@H](O)O[C@@H]1S | 90.1 ± 0.6 | +15.3 ± 0.6 |  |
| C=C/C(O)=C/S.O=CO | 95.6 ± 0.6 | +28.3 ± 0.6 | loss of formic acid |
| CCC(=O)O.O=C=CS | 95.8 ± 0.6 | +22.6 ± 0.6 |  |

CC1CB1O.O=CC1=CCC1

| product | barrier (kcal/mol) | reaction energy (kcal/mol) | kind |
|---|---|---|---|
| C[C@@H]1B(O)[C@H]1[C@@H]1CC/C1=C/O | 39.9 ± 0.8 | -17.5 ± 0.8 | addition |
| O/C=C1/CC[C@@H]1C[C@@H]1CB1O | 51.1 ± 0.8 | -15.8 ± 0.8 | addition |
| CC1CB1OC1(C=O)CCC1 | 56.2 ± 0.8 | -17.3 ± 0.8 | addition |

CC=C=C(SC)C(C)C

| product | barrier (kcal/mol) | reaction energy (kcal/mol) | kind |
|---|---|---|---|
| CC1C=C(C(C)C)SC1 | 94.4 ± 0.6 | -31.0 ± 0.6 |  |
| CSC1=C[C@@H](C)C[C@H]1C | 101.9 ± 0.7 | -28.4 ± 0.6 |  |

C#C/C=C(/C)O

| product | barrier (kcal/mol) | reaction energy (kcal/mol) | kind |
|---|---|---|---|
| C=C=CC(C)=O | 37.7 ± 0.2 | -6.5 ± 0.3 | [1,5] hydrogen shift |
| C#C[C@@H]1C[C@@H]1O | 80.9 ± 2.0 | +21.2 ± 0.2 |  |
| C=C=CC(=C)O | 81.2 ± 0.2 | +4.8 ± 0.2 | [1,5] hydrogen shift |
| C#CC=C=C.O | 87.6 ± 0.3 | +37.6 ± 0.2 | loss of water |

C=C(O)CP(C)C

| product | barrier (kcal/mol) | reaction energy (kcal/mol) | kind |
|---|---|---|---|
| C=C1C[PH](C)(C)O1 | 34.3 ± 0.5 | +14.9 ± 0.5 |  |
| C=C(C)O.C=PC | 44.3 ± 0.5 | +29.5 ± 0.5 |  |
| CC(=O)CP(C)C | 56.6 ± 0.5 | -12.2 ± 0.5 | [1,3] hydrogen shift |
| C=C=CP(C)C.O | 81.4 ± 0.5 | +27.9 ± 0.5 | loss of water |
| C#CCP(C)C.O | 82.1 ± 0.5 | +29.1 ± 0.5 | loss of water |
| C=C=O.CP(C)C | 89.4 ± 0.5 | +16.1 ± 0.5 | loss of ketene |

CCC1(C)COON1

| product | barrier (kcal/mol) | reaction energy (kcal/mol) | kind |
|---|---|---|---|
| C=O.CC/C(C)=[NH+]\[O-] | 14.5 ± 2.1 | -22.1 ± 0.6 | retro-[3+2] cycloaddition |

C=C(CC)P(CBr)OC

| product | barrier (kcal/mol) | reaction energy (kcal/mol) | kind |
|---|---|---|---|
| C=C(CC)CP(Br)OC | 50.0 ± 0.7 | -22.6 ± 0.6 |  |
| C=O.CC/C(C)=P\CBr | 55.0 ± 0.6 | +28.8 ± 0.6 | loss of formaldehyde |
| C=C(CC)PCBr.C=O | 82.6 ± 0.6 | +30.6 ± 0.6 | loss of formaldehyde |

C[C@]12C[C@H](C=C1F)C2

| product | barrier (kcal/mol) | reaction energy (kcal/mol) | kind |
|---|---|---|---|
| CC1=C(F)[C@@H]2C[C@@H]2C1 | 35.6 ± 2.1 | -20.2 ± 0.6 | [1,3] shift of a group |

O=C(O)C/C(O)=C\CCl

| product | barrier (kcal/mol) | reaction energy (kcal/mol) | kind |
|---|---|---|---|
| C=C/C(O)=C/C(=O)O.Cl | 27.3 ± 0.6 | +3.8 ± 0.6 | loss of hydrogen chloride |
| C=C(O)CCCl.O=C=O | 39.0 ± 0.6 | -5.3 ± 0.6 | loss of carbon dioxide |
| C=CC(=O)CC(=O)O.Cl | 45.7 ± 0.6 | +8.8 ± 0.6 | loss of hydrogen chloride |
| O=C(O)CC(=O)CCCl | 58.1 ± 0.6 | -8.9 ± 0.6 | [1,3] hydrogen shift |
| OC1(O)CC1(O)/C=C\Cl | 65.2 ± 0.7 | +43.0 ± 0.6 |  |
| OC(O)=C/C(O)=C\CCl | 74.5 ± 0.6 | +17.1 ± 0.6 | [1,3] hydrogen shift |